Lowest calculated barriers found (gas phase, electronic energies; relative to separate molecules; products apart, ions in contact; closed-shell steps only; machine-learned potential)

{"reactant": "C=NC(C)(C)C=C=C(C)F", "reactions_kj_mol": [{"product": "C/C(F)=C1/CN2C1C2(C)C", "barrier": 133, "reaction_energy": 5, "error": 3}, {"product": "C#N.CC(C)=C/C=C(\\C)F", "barrier": 152, "reaction_energy": -73, "error": 3, "type": "loss of hydrogen cyanide"}, {"product": "C=C=C=CC(C)(C)N=C.F", "barrier": 287, "reaction_energy": 84, "error": 3, "type": "loss of hydrogen fluoride"}]}

---

{"reactant": "C=C(C)C(O)ON=C(C)C", "reactions_kj_mol": [{"product": "C=C(C)C=O.CC(C)N=O", "barrier": 231, "reaction_energy": 119, "error": 3}]}

---

{"reactant": "C#C/C=C(/C)F.C=C(Cl)C(C)=S", "reactions_kj_mol": [{"product": "CC1=C(Cl)CC(/C=C(/C)F)=CS1", "barrier": 53, "reaction_energy": -254, "error": 4, "type": "[4+2] cycloaddition"}, {"product": "C=C(Cl)[C@@]1(C)C=C=C[C@](C)(F)S1", "barrier": 80, "reaction_energy": -61, "error": 4, "type": "[4+2] cycloaddition"}, {"product": "C/C(F)=C/C#CS/C(C)=C(\\C)Cl", "barrier": 96, "reaction_energy": -104, "error": 4, "type": "addition"}, {"product": "C=C(/C=C(/C)F)SC(=C)C(=C)Cl", "barrier": 110, "reaction_energy": -137, "error": 4, "type": "addition"}, {"product": "C=C(Cl)C(C)(S)C=C=C=C(C)F", "barrier": 114, "reaction_energy": -37, "error": 4, "type": "addition"}]}

---

{"reactant": "C/C=N/CNC.C=CCNC", "reactions_kj_mol": [{"product": "CN/C=N\\[C@@H](C)[C@@H](C)CNC", "barrier": 149, "reaction_energy": -125, "error": 3, "type": "addition"}, {"product": "C/C=N/CN(C)CCCNC", "barrier": 198, "reaction_energy": -73, "error": 3, "type": "addition"}]}

---

{"reactant": "COCN(C#[S+])CSC", "reactions_kj_mol": [{"product": "C=O.C=[N+](C=S)CSC", "barrier": 166, "reaction_energy": 48, "error": 3, "type": "loss of formaldehyde"}, {"product": "C.C=O.CS/C=N\\C#[S+]", "barrier": 316, "reaction_energy": 29, "error": 3}, {"product": "CSC[N+]1(C)COC1=S", "barrier": 328, "reaction_energy": 4, "error": 3}]}

---

{"reactant": "COC(N)(SC)SN=O", "reactions_kj_mol": [{"product": "COC(=N)SC.ON=S", "barrier": 59, "reaction_energy": 41, "error": 3}, {"product": "COC(N)=S.CSN=O", "barrier": 77, "reaction_energy": -32, "error": 3}, {"product": "COC(=N)SN=O.CS", "barrier": 175, "reaction_energy": 32, "error": 3, "type": "loss of methanethiol"}, {"product": "CO.CSC(=N)SN=O", "barrier": 230, "reaction_energy": 39, "error": 3, "type": "loss of methanol"}]}

---

{"reactant": "O=C=C1CCC(=O)CO1", "reactions_kj_mol": [{"product": "C=C1CCC(=O)C(=O)O1", "barrier": 144, "reaction_energy": -104, "error": 2, "type": "[3,3] sigmatropic shift"}, {"product": "O=C=C1CC=C(O)CO1", "barrier": 288, "reaction_energy": 35, "error": 2, "type": "[1,3] hydrogen shift"}, {"product": "O=C=C1CCC(O)=CO1", "barrier": 294, "reaction_energy": 39, "error": 2, "type": "[1,3] hydrogen shift"}, {"product": "O=C=C=CCC(=O)CO", "barrier": 348, "reaction_energy": 51, "error": 2}]}

---

{"reactant": "O=CCO[B-]12CC1[N+]2=S", "reactions_kj_mol": [{"product": "O=CCOB1C[C]N1S", "barrier": 232, "reaction_energy": 145, "error": 3}, {"product": "O/C=C/O[B-]12CC1[N+]2=S", "barrier": 327, "reaction_energy": 52, "error": 3, "type": "[1,3] hydrogen shift"}]}